Easiest reactions found, calculated (gas phase, electronic energies; products in contact; ±0.8 kcal/mol)

From CC(C)(C)C/[O+]=C/[Si](C)(C)C
* CC(C)(C)/C=[O+]\C[Si](C)(C)C, barrier 38.9 kcal/mol; ΔE = +3.1 kcal/mol  ([1,3] hydrogen shift)
* C[C+](C)COC(C)[Si](C)(C)C, barrier 49.8 kcal/mol; ΔE = +21.2 kcal/mol  ([1,4] shift of a group)
* C[C+](C)C.C[Si](C)(C)C1CO1, barrier 64.0 kcal/mol; ΔE = +48.2 kcal/mol